Computed reactions and their energies (electronic energies, gas phase; reactants and products apart; closed-shell steps only)

CCOC1(NP)CC1

| product | reaction energy (kcal/mol) |
|---|---|
| CCO/C(CC)=N\P | -19.2 ± 0.6 |
| CCO.PN=C1CC1 | 31.2 ± 0.6 |
| CCO.PNC1=CC1 | 41.2 ± 0.6 |
| CCOC1([NH2+]P)[CH-]C1 | 82.1 ± 0.6 |

* * *

S=C=C1C=NC1

| product | reaction energy (kcal/mol) |
|---|---|
| C=NC=C=C=S | 2.8 ± 0.4 |
| C#[N+]CC#C[S-] | 52.0 ± 2.0 |
| S=CC1=CN=C1 | 24.9 ± 0.4 |

* * *

C=NSC(=O)N=C

| product | reaction energy (kcal/mol) |
|---|---|
| O=C=NCCN=S | 0.3 ± 2.1 |
| C#N.C=NC(O)=S | -1.7 ± 0.5 |
| C=NC12OCN1S2 | 35.3 ± 0.5 |

* * *

O=C(/C=C/OCl)COP

| product | reaction energy (kcal/mol) |
|---|---|
| O=CC(Cl)C(=O)COP | -43.5 ± 0.6 |
| O=C1COPC1COCl | -21.1 ± 0.6 |
| OC(=C=COCl)COP | 26.3 ± 0.6 |

* * *

O=NC1(F)CCCO1

| product | reaction energy (kcal/mol) |
|---|---|
| O=CCC/C(F)=N\O | -10.0 ± 0.6 |
| [O-][NH+]1C2CCC1(F)O2 | 22.5 ± 0.6 |
| F.O=NC1=CCCO1 | 21.5 ± 0.6 |
| O=NC(=O)CCCF | 6.6 ± 2.1 |
| C=CCC(O)(F)N=O | 7.0 ± 0.6 |
| O=N/C(F)=C\CCO | 18.3 ± 0.6 |

* * *

C=C1C(=O)C1(O)CC

| product | reaction energy (kcal/mol) |
|---|---|
| C=C=C(O)C(=O)CC | -30.2 ± 0.3 |
| CCC(=O)C(C)=C=O | -53.8 ± 0.3 |

* * *

F[C@H]1C[C@H](Br)O1

| product | reaction energy (kcal/mol) |
|---|---|
| Br.FC1C=CO1 | 31.1 ± 0.4 |
| O=CCC(F)Br | -8.7 ± 0.4 |
| C=CBr.O=CF | 2.1 ± 0.4 |
| C=CF.O=CBr | 10.8 ± 0.4 |
| BrC1C=CO1.F | 28.2 ± 0.4 |
| F[C@@H]1OC[C@H]1Br | 3.5 ± 0.4 |
| OC(F)/C=C/Br | -5.3 ± 0.4 |

* * *

CCC(C)(Cl)C(C)=O

| product | reaction energy (kcal/mol) |
|---|---|
| C=C(CC)C(C)=O.Cl | 17.6 ± 0.6 |
| C/C=C(\C)Cl.CC=O | 28.7 ± 0.6 |
| C=C(Cl)CC.CC=O | 29.9 ± 0.6 |
| C=C=O.CCC(C)Cl | 27.2 ± 0.6 |
| C[C@@]1(Cl)CC[C@]1(C)O | 12.2 ± 0.6 |

* * *

O/C=C(\Cl)C1(O)C=CSC1

| product | reaction energy (kcal/mol) |
|---|---|
| O.O/C=C(\Cl)c1ccsc1 | -8.4 ± 0.7 |
| C=CSCC(=O)/C(Cl)=C/O | 7.3 ± 0.7 |
| O.O=C/C(Cl)=C1/C=CSC1 | 2.1 ± 0.7 |
| O/C=C\Cl.O=C1C=CSC1 | 7.5 ± 0.7 |
| O/C=C(\Cl)[C@]12CSC[C@H]1O2 | 11.5 ± 0.7 |
| O=C[C@]1(Cl)[C@H]2CSC[C@]21O | 3.7 ± 0.7 |

* * *

CC1(Cl)C=CN1

| product | reaction energy (kcal/mol) |
|---|---|
| C/C(Cl)=C/C=N | -20.0 ± 0.4 |
| C/C(Cl)=C\C=N | -18.7 ± 0.4 |
| CC1=CC(Cl)N1 | -2.0 ± 0.4 |
| CC1=CC=N1.Cl | 42.7 ± 0.4 |
| C[C@]1(Cl)[C@@H]2CN21 | 12.4 ± 0.4 |
| C[C@]1(Cl)[C@H]2CN21 | 12.5 ± 0.4 |

* * *

FC1=NC(F)C1.O=c1[nH]cco1

| product | reaction energy (kcal/mol) |
|---|---|
| O=C1NC[C@H]([C@]2(F)CC(F)=N2)O1 | -24.4 ± 0.8 |
| O=C1N[C@H](N2C(F)=C[C@@H]2F)CO1 | -4.3 ± 0.8 |
| O=c1occn1CC(F)/N=C/F | -25.8 ± 0.8 |

* * *

C=C=C(S)C(N=S)=C(C)C

| product | reaction energy (kcal/mol) |
|---|---|
| C=C=C1S[SH+][N-]C1=C(C)C | 4.0 ± 2.1 |
| C=C1C(S)=C(N=S)C1(C)C | -15.2 ± 2.1 |